Computed reactions and their energies (gas phase, electronic energies; reactants and products apart; closed-shell steps only; from a machine-learned potential)

**CCOCC1CCN1**

| product | reaction energy (kcal/mol) | kind |
|---|---|---|
| C=CCOCC.C=N | 16.1 ± 0.6 | retro-[2+2] cycloaddition |
| CCOC1CCNC1 | -19.7 ± 0.6 |  |
| C1=NCC1.CCOC | 22.3 ± 0.6 |  |

**CC(C)=C/C(Cl)=C(/C)CC=N**

| product | reaction energy (kcal/mol) | kind |
|---|---|---|
| CC(=C\C=N)/C(Cl)=C\C(C)C | 0.9 ± 0.8 | [1,5] hydrogen shift |
| C=C(C)/C=C(/Cl)C(C)CC=N | 3.8 ± 0.8 | [1,5] hydrogen shift |
| CC(C)=C[C@@]1(Cl)N=CC[C@H]1C | -12.6 ± 0.8 |  |

**C[C@@]1(CN)[C@@H](Cl)CC[C@@]1(N)F**

| product | reaction energy (kcal/mol) | kind |
|---|---|---|
| C[C@]1(CN)C(=N)CC[C@@H]1Cl.F | 11.6 ± 0.8 | loss of hydrogen fluoride |

**O/N=C1/OCCS1**

| product | reaction energy (kcal/mol) | kind |
|---|---|---|
| [O-]/[NH+]=C1/OCCS1 | 16.2 ± 0.5 | [1,2] hydrogen shift |

**COC(C)(OC)C(O)=S**

| product | reaction energy (kcal/mol) | kind |
|---|---|---|
| COC(C)(OC)C(=O)S | -6.2 ± 0.6 | [1,3] hydrogen shift |
| C=O.CO/C(C)=C(/O)S | 28.4 ± 0.6 | loss of formaldehyde |
| C=C(OC)C(O)=S.CO | 16.8 ± 0.6 | loss of methanol |
| C=C(OC)OC.OC=S | 23.4 ± 0.6 |  |

**C1=CC=CN=1.C=CCPNO**

| product | reaction energy (kcal/mol) | kind |
|---|---|---|
| ONPC[C@@H]1C[C@]12C=CC=N2 | -89.0 ± 2.1 | [2+1] cycloaddition |